Isomers, calculated energies in eV (gas phase, electronic energies; best shapes found; machine-learned potential, ±0.03 eV)

C/C=C1/NBCC(C)/C1=C/F < C/C=C1/NBC[C@@H]2C[C@]12CF < CC=C=NBCC(C)/C=C\F
0.00, 0.42, 1.49

CC(C)C(=O)SPO < CC(C)C(=S)OPO < CC(C)C1(O)OPS1
0.00, 0.20, 0.82

C/C(Cl)=N/C=C/Cl < [C-]#[N+]C(C)(Cl)CCl < CC1=N[C@H](Cl)[C@@H]1Cl < C[C@@]1(Cl)N=C[C@@H]1Cl
0.00, 0.42, 0.43, 0.58

CC1CC=NNC1 < C=C1CCNNC1 < C=C(C)CCN=N < C=NNCC(=C)C
0.00, 0.65, 0.90, 1.03

CC1=C(S)[C@@H](Cl)C[C@H]1Cl < C[C@@H]1C(=S)[C@@H](Cl)C[C@H]1Cl < C[C@H]1C[C@H](Cl)C(=S)[C@@H]1Cl
0.00, 0.18, 0.27

NN=C=C=CSCCO < NN(C#CC=S)CCO < NN1[C]C(C=S)OCC1 < N=[N+](/[C-]=C/C=S)CCO
0.00, 0.22, 0.46, 0.94

CC1(C)[C@@H](CF)C=C[C@@H]1O < CC1(C)[C@@H](CF)C[C@@H]2O[C@@H]21 < CC(C)C(/C=C\C=O)CF < C=CC(CF)C(C)(C)C=O
0.00, 0.31, 0.36, 0.39

N=c1o[pH]cc1O < N=C1C(O)=CP1O < N#CC1(O)CP1O < N#C/C(O)=C\PO < N=C=C(O)/C=P/O
0.00, 0.52, 0.53, 0.57, 1.59

CN(O)C(=O)/N=C(\F)SN < CN1OC(F)(S)N(N)C1=O < CN(O)C(=O)N(N)C(F)=S < CN(O)C1(O)NN1C(F)=S
0.00, 0.17, 0.51, 1.94

C[C@@H]1C(F)=CC(=O)[C@@H]1C < C#C[C@@H](C)[C@@H](C)C(=O)F < C#CC(C)/C(C)=C(/O)F < CC1=C=CO[C@H](F)[C@@H]1C < CC1=C=C[C@](O)(F)[C@@H]1C < C[C@@H]1C#C[C@@](O)(F)[C@@H]1C
0.00, 0.99, 2.00, 2.59, 2.96, 3.78